Calculated reactions, lowest barriers found (gas phase, electronic energies; machine-learned potential, ±2 kJ/mol)

# C=N/C=N\C1=CCC1
  C1=CCCC/N=C\N=1   barrier 187 kJ/mol   ΔE -39 kJ/mol